[1,3] shift of a group, calculated barrier and reaction energy (gas phase, electronic energies; closed-shell steps only; machine-learned potential)

(barrier, reaction energy; kJ/mol)
- C=CSN=O → O=NCC=S: 89 ± 2, 30 ± 1
- COC1=CC1C(C)=O → COc1ccc(C)o1: 142 ± 1, -196 ± 1
- CC(Br)=C=CS → CC#CC(S)Br: 183 ± 9, 13 ± 2
- CC1=C(CBr)N(O)C1 → CC1(O)CN=C1CBr: 200 ± 2, -157 ± 2
- C=C(SF)N(C)CBr → CN(CBr)C(=S)CF: 209 ± 9, -91 ± 2
- CC(N)N(C)C=O → C/N=C/OC(C)N: 214 ± 2, 47 ± 2
- C=C(OC)C(C)(N)C=O → CO/C(CC=O)=C(/C)N: 234 ± 3, -1 ± 3
- C=C(C)[C@]1(OC)O[C@]1(C)Br → COC1=C(C)CC(C)(Br)O1: 245 ± 9, -98 ± 3
- CC(S)/C(N)=C/S → C/C=C(/N)C(S)S: 251 ± 9, 31 ± 2
- CC(Br)=C=CS → C#CC(C)(S)Br: 254 ± 2, 24 ± 2
- COC1=C(C)NSC(O)C1 → CC1(C)NSC(O)CC1=O: 297 ± 3, -104 ± 3
- C=C1O[C@H](Cl)OC[C@@H]1F → O=C1C[C@H](Cl)OC[C@@H]1F: 303 ± 3, -58 ± 3
- C=C1SCOP1Br → Br/P=C1/COCS1: 332 ± 2, 83 ± 2